[3,3] sigmatropic shift, calculated reaction energy (gas phase, no zero-point energy; closed-shell steps only)

(reaction energy; kJ/mol)
O=C1C=NC(SC#CO)C1 | O=C1CC=NC1C(O)=C=S | -68 ± 3
C=C(O)C(C)S/C(=C/O)SC | C/C=C(\O)CC(O)C(=S)SC | -7 ± 3
C=C(N)OP(C(=C)O)C(C)=O | CC(=O)/P=C(\O)CCC(N)=O | -110 ± 3
F/C(Br)=N/SOC1=CSSC1 | O=C1CSS[C@@H]1[C@](F)(Br)N=S | -16 ± 9
C=COCC(C)=S | C=C(C)SCC=O | -57 ± 2
C=COC1C=C1 | O=CCC1C=C1 | -59 ± 1
C=CC1C(C)=C1C(=O)F | CC1=C=C(F)OCC=C1 | 47 ± 3
C=CC(C=O)CN=C | C=NCC/C=C\C=O | -10 ± 2
C#CC(=S)C1CC=C(S)O1 | C#CC1=CCC(C(=O)S)S1 | -107 ± 3
C=C=C(NOC)P(C#N)SC | CONC#CCN=C=PSC | 144 ± 3